Partners for N#CCC#N: lowest calculated barriers found (gas phase, no zero-point energy; relative to separate molecules; closed-shell steps only; machine-learned potential, ±0.6 kcal/mol)

| partner | products | barrier (kcal/mol) | reaction energy (kcal/mol) |
|---|---|---|---|
| ozone | N#CCC1=NOOO1 | 18.3 | -20.0 |
| isoprene | CC1=CCN=C(CC#N)C1 | 25.2 | -30.5 |
| water | N#CCC(=N)O | 55.2 | -15.2 |
| methyl hydroperoxide | COOC(=N)CC#N | 46.9 | -16.5 |
| imidazole | N#CCC1=N[C@H]2C=N[C@@H]1N2 | 35.1 | 17.6 |
| dimethylborane | CB(C)/N=C/CC#N | 9.7 | -40.9 |